Addition, calculated barrier and reaction energy (gas phase, no zero-point energy; relative to separate molecules; closed-shell steps only)

barrier, reaction energy in kJ/mol
- C/C=C1/NO1.N/C(C=S)=C\F → C[C@H](C1=[NH+]O1)[C@H](F)/C(N)=C/[S-]: 89 ± 9, 38 ± 9
- CN=C=O.F → C/N=C(/O)F: 156 ± 1, 10 ± 2
- C=[N+]=[N-].O=C=NCO → [N-]=NC[N+](=C=O)CO: 162 ± 9, 100 ± 9
- CCCN=C=O.c1cc[nH]c1 → CC/C=N/C(=O)C1C=CNC1: 201 ± 3, 49 ± 3
- CN(C)CN=C=O.[SiH4] → CN(C)C/N=C(/O)[SiH3]: 313 ± 2, -36 ± 2
- CN(C)CN=C=O.O=CO → CN(CN=C=O)CC(O)O: 364 ± 3, -2 ± 3